Computed reactions and barriers (gas phase, no zero-point energy; products apart; machine-learned potential, ±0.03 eV)

reactant: CC[O:1][C:2](C)(C=N)[NH:3][SiH3:4]
product: CC[O:1][SiH3:4].C[C:2](C=N)=[NH:3]
bonds: broken O1-C2, N3-Si4; formed O1-Si4
reaction energy: +0.06 eV
barrier: 1.32 eV

reactant: CCOC(C)(N[SiH3:3])[CH:1]=[NH:2]
product: CCOC1(C)N[SiH2:3][NH:2][CH2:1]1
bonds: broken Si3-H4; formed C1-H4, N2-Si3
reaction energy: -1.39 eV
barrier: 1.90 eV

reactant: CCOC(C)([CH:1]=[NH:2])[NH:3][SiH3]
product: CCO[C@]1(C)[C@H:1]([NH2:2])[N:3]1[SiH3]
bonds: broken N3-H4; formed C1-N3, N2-H4
reaction energy: +0.59 eV
barrier: 2.03 eV

reactant: CCOC(C)(C=[NH:1])N[SiH3:2]
product: CCOC1(C)[CH-][NH2+:1][SiH2:2]N1
bonds: broken Si2-H3; formed N1-Si2, N1-H3
reaction energy: +1.11 eV
barrier: 2.23 eV

reactant: CC[O:1][C:2](C)(C=N)[NH:3][SiH3]
product: C/[C:2](C=N)=[N:3]/[SiH3].CC[OH:1]
bonds: broken O1-C2, N3-H4; formed O1-H4
reaction energy: +0.79 eV
barrier: 2.42 eV

reactant: C=C(F)[C:1](CF)([NH2:2])[OH:3]
product: C=C(F)[C:1](CF)=[O:3].[NH3:2]
bonds: broken C1-N2, O3-H4; formed N2-H4
reaction energy: +0.51 eV
barrier: 1.85 eV

reactant: C=C(F)[C:1](CF)([NH2:2])[OH:3]
product: C=C(F)[C:1](CF)=[NH:2].[OH2:3]
bonds: broken C1-O3, N2-H4; formed O3-H4
reaction energy: +0.51 eV
barrier: 2.47 eV

reactant: FC[C:3]([C:2](F)=[CH2:1])([NH2:4])[OH:5]
product: FC[C:3]([C:2](F)([CH3:1])[OH:5])=[NH:4]
bonds: broken C3-O5, N4-H6; formed C1-H6, C2-O5
reaction energy: -0.58 eV
barrier: 2.70 eV

reactant: C=[C:1](F)[C:2](N)(CF)[OH:3]
product: C=[CH:1]F.N[C:2](CF)=[O:3]
bonds: broken C1-C2, O3-H4; formed C1-H4
reaction energy: 0.00 eV
barrier: 3.04 eV

reactant: OC(CF)([C:2](F)=[CH2:1])[NH2:3]
product: O[C@]1(CF)[C@:2](F)([CH3:1])[NH:3]1
bonds: broken N3-H4; formed C1-H4, C2-N3
reaction energy: +0.32 eV
barrier: 3.28 eV